Calculated relative energies of isomers, kcal/mol (electronic energies, gas phase; best shapes found; ±0.7 kcal/mol)

| isomer | energy |
|---|---|
| CP(C)/C=C/C(=O)CCl | 0.0 |
| CP(C)[C@@H]1CC(=O)[C@H]1Cl | 2.6 |
| CP(C)/C=C/C(O)=C\Cl | 9.0 |
| CP1CC1/C=C(\O)CCl | 11.2 |
| CP(C)C=C=C(O)CCl | 23.1 |
| CP(C)C1C=C(CCl)O1 | 25.5 |

| isomer | energy |
|---|---|
| CC(C)/C=C/C(=O)CC(F)(F)F | 0.0 |
| CC(C)/C=C/C(O)=C/C(F)(F)F | 6.8 |
| C[C@@H]1C[C@H]1/C=C(\O)CC(F)(F)F | 15.4 |
| CC(C)C1C=C(CC(F)(F)F)O1 | 23.2 |
| CC(C)C=C=C(O)CC(F)(F)F | 24.2 |
| CC(C)C[C@@H]1C(=O)[C@@H]1C(F)(F)F | 27.3 |